Isomers, calculated energies in eV (gas phase, no zero-point energy; best shapes found)

| isomer | energy |
|---|---|
| C[Si](C)(C)CS(C)(=O)=O | 0.00 |
| C=S(C)(=O)O[Si](C)(C)C | 0.93 ± 0.03 |
| C[Si](C)(C)C=S(C)(=O)O | 1.78 ± 0.03 |
| C=S(=O)(O)C[Si](C)(C)C | 2.06 ± 0.03 |
| C[Si]1(C)CS(C)(=O)(O)C1 | 2.96 ± 0.03 |

| isomer | energy |
|---|---|
| SC1=C[C@H]2S[C@H]2C1 | 0.00 |
| C=C/C=C\C(=S)S | 0.49 ± 0.02 |
| S[C@]12C=C[C@H](C1)S2 | 1.12 ± 0.02 |

| isomer | energy |
|---|---|
| N=C1[C@H]2CNS[C@]1(F)SC2=O | 0.00 |
| N=C1C(=C=O)CNSC1(F)S | 0.85 ± 0.03 |
| NC1=C(C#[O+])CNSC1(F)[S-] | 1.25 ± 0.03 |
| N=C(C(F)=S)C(=C=O)CNS | 1.46 ± 0.03 |
| C=NSC(F)(S)C(N)=C=C=O | 1.83 ± 0.03 |
| N/C(C(=C=O)CN=S)=C(/F)S | 2.29 ± 0.09 |
| N#CC(F)(S)SNCC#CO | 2.64 ± 0.03 |
| C=[NH+]SC(F)(S)C(=N)C#C[O-] | 3.22 ± 0.03 |

| isomer | energy |
|---|---|
| CN1CO[C@H](S)[Si@]1(C)N | 0.00 |
| CN(CO)[Si](C)(N)C=S | 0.20 ± 0.03 |
| CN(CO)[Si@]1(C)N[C@H]1S | 1.31 ± 0.03 |

| isomer | energy |
|---|---|
| C[Si](C)(C)C1=C[C@H]2CC[C@@H]1C2 | 0.00 |
| CCC1C=CC([Si](C)(C)C)=C1 | 0.19 ± 0.03 |
| C=CC1CC=C([Si](C)(C)C)C1 | 0.40 ± 0.03 |
| C=C[C@@H]1CC=C[C@H]1[Si](C)(C)C | 0.50 ± 0.03 |
| C[Si](C)(C)[C@@]12C[C@H]3CC[C@@H]1[C@H]32 | 0.92 ± 0.03 |

| isomer | energy |
|---|---|
| CCC(=O)OCOC | 0.00 |
| C/C=C(/O)OCOC | 1.22 ± 0.01 |
| COCOC1(O)CC1 | 1.51 ± 0.01 |